Reactions found by calculation (electronic energies, gas phase; reactants and products apart; closed-shell steps only; from a machine-learned potential)

C#CC(C)=C=[C:1](C=[S:2])[CH2:3][NH2:4]>>C#CC(C)=C=[C:1]=C[SH:2].[CH2:3]=[NH:4]
broken C1–C3, N4–H5; formed S2–H5
activation energy 42.5 ± 0.7 kcal/mol; energy change 34.8 ± 0.7 kcal/mol

CC(=C=C(C=S)C[NH2:2])C#[CH:1]>>CC1=C=C(C=S)C[NH2+:2][CH:1]=[C-]1
formed C1–N2
activation energy 47.1 ± 0.7 kcal/mol; energy change 46.7 ± 0.7 kcal/mol

C#C[C:1](C)=C=[C:2](C=S)[CH2:3][NH2:4]>>C#C[CH:1](C)C#[C:2]C=S.[CH2:3]=[NH:4]
broken C2–C3, N4–H5; formed C1–H5
activation energy 55.3 ± 0.7 kcal/mol; energy change 32.8 ± 0.7 kcal/mol

CC(=C=[C:2](CN)[CH:3]=S)C#[CH:1]>>CC(=C=[CH:1][CH:3]=S)C#[C:2]CN
broken C2–C3; formed C1–C3
activation energy 58.6 ± 2.1 kcal/mol; energy change -0.1 ± 0.7 kcal/mol

C[C:1]1([N:2]=C=[C:3]=O)C=[CH:4]OC1>>C[C:1]1=C[CH:4]([C:3](=O)C#[N:2])OC1
broken C1–N2; formed C3–C4
activation energy 5.3 ± 0.7 kcal/mol; energy change -44.6 ± 0.7 kcal/mol

C[C:1]1([N:2]=C=[C:3]=O)C=CO[CH2:4]1>>C[c:1]1cco[cH:4]1.O=[CH:3]C#[N:2]
broken C1–N2, C4–H5; formed C3–H5
activation energy 16.2 ± 0.7 kcal/mol; energy change -32.0 ± 0.7 kcal/mol

C(C1=[CH:2]CO1)=[O:1].[SiH3][C:3]1=[CH:4]CO1>>[SiH3][C@:3]12OC[C@H:4]1[O:1]C=C1OC[C@H:2]12
formed O1–C4, C2–C3
activation energy 21.4 ± 0.8 kcal/mol; energy change -29.3 ± 0.8 kcal/mol

C(C1=[CH:2]CO1)=[O:1].C1=C([SiH3:3])OC1>>C1=C([SiH2:3][O:1]/C=C2/OC[CH2:2]2)OC1
broken Si3–H4; formed O1–Si3, C2–H4
activation energy 31.1 ± 0.8 kcal/mol; energy change -48.7 ± 0.8 kcal/mol

O=C[C:1]1=C[CH2:2]O1.[SiH3][C:3]1=[CH:4]CO1>>O=C[C@@:1]1([C@@:3]2([SiH3])OC[CH2:4]2)C=[CH:2]O1
broken C2–H5; formed C1–C3, H5–C4
activation energy 31.4 ± 0.8 kcal/mol; energy change -29.2 ± 0.8 kcal/mol

C(C1=[CH:2]CO1)=[O:1].C1=C([SiH3:3])OC1>>C1=C([SiH2:3][O:1]/C=C2\OC[CH2:2]2)OC1
broken Si3–H4; formed O1–Si3, C2–H4
activation energy 45.2 ± 0.8 kcal/mol; energy change -49.6 ± 0.8 kcal/mol

NC/[CH:1]=[C:2](\C[SH:3])ON>>NC[CH2:1][C:2]1(ON)C[S:3]1
broken S3–H4; formed C1–H4, C2–S3
activation energy 41.2 ± 0.6 kcal/mol; energy change -3.2 ± 0.6 kcal/mol

NO/[C:3](=C/[CH2:2][NH2:1])CS>>NO[C:3](C=[CH2:2])(CS)[NH2:1]
broken N1–C2; formed N1–C3
activation energy 68.7 ± 0.7 kcal/mol; energy change -4.1 ± 0.6 kcal/mol

CCC[SiH:1]1[CH2:2][CH2:3]1>>CCC[SiH2:1][CH:2]=[CH2:3]
broken Si1–C3, C2–H4; formed Si1–H4
activation energy 62.4 ± 0.4 kcal/mol; energy change -7.9 ± 0.4 kcal/mol

C[CH2:1]C[SiH:2]1C[CH2:3]1>>C[C@H:1]1C[Si@@H:2]1C[CH3:3]
broken C1–H4, Si2–C3; formed C1–Si2, C3–H4
activation energy 70.4 ± 2.0 kcal/mol; energy change 0.2 ± 0.4 kcal/mol

CC[CH2:1][SiH:2]1C[CH2:3]1>>CC/[CH:1]=[SiH:2]/C[CH3:3]
broken C1–H4, Si2–C3; formed C3–H4
activation energy 73.5 ± 2.0 kcal/mol; energy change 10.3 ± 0.4 kcal/mol

CC[CH2:1][SiH:2]1C[CH2:3]1>>CC/[CH:1]=[SiH:2]\C[CH3:3]
broken C1–H4, Si2–C3; formed C3–H4
activation energy 74.1 ± 2.0 kcal/mol; energy change 10.7 ± 0.4 kcal/mol

C(C[SiH:2]1CC1)[CH3:1]>>C1C[Si:2]2(CC2)[CH2:1]1.[H:3][H:4]
broken C1–H3, Si2–H4; formed C1–Si2, H3–H4
activation energy 88.5 ± 0.4 kcal/mol; energy change 32.1 ± 0.4 kcal/mol

Fc1ccc(-c2cccc([O-:2])[cH:1]2)cc1>>Fc1ccc(-c2cccc([OH:2])[c-:1]2)cc1
broken C1–H3; formed O2–H3
activation energy 54.4 ± 1.0 kcal/mol; energy change 34.5 ± 1.0 kcal/mol

Fc1ccc(-c2cc[cH:1]c([O-:2])c2)cc1>>Fc1ccc(-c2cc[c-:1]c([OH:2])c2)cc1
broken C1–H3; formed O2–H3
activation energy 56.6 ± 1.0 kcal/mol; energy change 37.7 ± 1.0 kcal/mol

Fc1ccc(-c2cccc([O-:1])c2)[cH:2]c1>>Fc1ccc(-c2cccc([OH:1])c2)[c-:2]c1
broken C2–H3; formed O1–H3
activation energy 86.6 ± 1.0 kcal/mol; energy change 41.7 ± 1.0 kcal/mol

Fc1ccc(-c2cc([O-:2])c[cH:1]c2)cc1>>Fc1ccc(-c2cc([OH:2])c[c-:1]c2)cc1
broken C1–H3; formed O2–H3
activation energy 143.9 ± 1.1 kcal/mol; energy change 48.4 ± 1.0 kcal/mol

CC(C)(C)c1cccc([O-:2])[cH:1]1>>CC(C)(C)c1cccc([OH:2])[c-:1]1
broken C1–H3; formed O2–H3
activation energy 54.5 ± 0.4 kcal/mol; energy change 35.0 ± 0.4 kcal/mol

CC(C)(C)c1cc[cH:1]c([O-:2])c1>>CC(C)(C)c1cc[c-:1]c([OH:2])c1
broken C1–H3; formed O2–H3
activation energy 56.7 ± 0.4 kcal/mol; energy change 38.0 ± 0.4 kcal/mol

CC(C)(c1cccc([O-:1])c1)[CH3:2]>>CC(C)(c1cccc([OH:1])c1)[CH2-:2]
broken C2–H3; formed O1–H3
activation energy 90.9 ± 0.4 kcal/mol; energy change 56.1 ± 0.5 kcal/mol

C[C@H]1CC[C@@H](C)[C@@:1]12[CH2:2][NH:3]2>>C[C@H]1CC[C@@H](C)/[C:1]1=[N:3]/[CH3:2]
broken C1–C2, N3–H4; formed C2–H4
activation energy 67.8 ± 0.6 kcal/mol; energy change -14.1 ± 0.6 kcal/mol

C[C@@H]1CC[C@H:1](C)[C@:2]12[CH2:3][NH:4]2>>C[C@@H]1CC[C@H:1](C)[CH2:3][C:2]1=[NH:4]
broken C1–C2, C3–N4; formed C1–C3
activation energy 71.1 ± 2.1 kcal/mol; energy change -24.2 ± 0.6 kcal/mol

C[C@@H]1CC[C@H:1](C)[C@:2]12C[NH:3]2>>CC1CC[C:1](C)=[C:2]1C[NH2:3]
broken C1–H4, C2–N3; formed N3–H4
activation energy 80.6 ± 0.7 kcal/mol; energy change -14.6 ± 0.6 kcal/mol

C[C@@H]1CC[C@H:1](C)[C@:2]12C[NH:3]2>>CC(CC[CH2:1]C)[C:2]1=[N:3]C1
broken C1–C2, N3–H4; formed C1–H4
activation energy 96.0 ± 0.7 kcal/mol; energy change 19.4 ± 0.6 kcal/mol

FCc1cccc([O-:2])[cH:1]1>>FCc1cccc([OH:2])[c-:1]1
broken C1–H3; formed O2–H3
activation energy 55.8 ± 0.6 kcal/mol; energy change 34.9 ± 0.6 kcal/mol

FCc1cc[cH:1]c([O-:2])c1>>FCc1cc[c-:1]c([OH:2])c1
broken C1–H3; formed O2–H3
activation energy 58.3 ± 0.6 kcal/mol; energy change 40.0 ± 0.6 kcal/mol

F[CH2:2]c1cccc([O-:1])c1>>F[CH-:2]c1cccc([OH:1])c1
broken C2–H3; formed O1–H3
activation energy 118.1 ± 0.6 kcal/mol; energy change 35.1 ± 0.6 kcal/mol

FCc1cc([O-:2])c[cH:1]c1>>FCc1cc([OH:2])c[c-:1]c1
broken C1–H3; formed O2–H3
activation energy 145.3 ± 0.7 kcal/mol; energy change 48.4 ± 0.6 kcal/mol

N#CCc1cccc([O-:2])[cH:1]1>>N#CCc1cccc([OH:2])[c-:1]1
broken C1–H3; formed O2–H3
activation energy 54.3 ± 0.7 kcal/mol; energy change 33.4 ± 0.7 kcal/mol

N#CCc1cc[cH:1]c([O-:2])c1>>N#CCc1cc[c-:1]c([OH:2])c1
broken C1–H3; formed O2–H3
activation energy 57.2 ± 0.7 kcal/mol; energy change 38.8 ± 0.7 kcal/mol

N#CCc1cc([O-:2])c[cH:1]c1>>N#CCc1cc([OH:2])c[c-:1]c1
broken C1–H3; formed O2–H3
activation energy 145.3 ± 0.8 kcal/mol; energy change 48.5 ± 0.7 kcal/mol

C=[C:1]([OH:2])/[N:3]=C1\OCC1=O>>C=[C:1]=[O:2].O=C1COC1=[NH:3]
broken C1–N3, O2–H4; formed N3–H4
activation energy 46.5 ± 0.7 kcal/mol; energy change 14.8 ± 0.6 kcal/mol

C/[NH+]=[C:2](\C)C(Cl)[BH-:1]1CON=C1F>>CN[C@H:2](C)[C@H](Cl)[B:1]1CON=C1F
broken B1–H3; formed H3–C2
activation energy 16.9 ± 0.8 kcal/mol; energy change -4.2 ± 0.8 kcal/mol